Isomers by computed energy, kJ/mol (gas phase, no zero-point energy; best shapes found; machine-learned potential, ±2 kJ/mol)

| isomer | energy |
|---|---|
| C=C=C1C=C[SiH2]C1 | 0 |
| C#CC1=CC[SiH2]C1 | 9 |
| CC1=C=C[SiH2]C=C1 | 70 |
| C#CC(=C)/C=C\[SiH3] | 117 |

| isomer | energy |
|---|---|
| COOC(=O)CBr | 0 |
| COO/C(O)=C\Br | 97 |
| COOC1(Br)CO1 | 156 |